[1,5] shift of a group, calculated barrier and reaction energy (gas phase, no zero-point energy; closed-shell steps only)

(barrier, reaction energy; kJ/mol)
S=C1N=C2C[C@H]1[C@@H](Br)O2>>C=C1N=C2S[C@@H]2[C@@H](Br)O1  66 ± 3  -116 ± 3
S=C1N=C2C[C@H]1[C@@H](Br)O2>>O=C1C[C@@H]2C(=N1)S[C@H]2Br  72 ± 9  -274 ± 3
CC1NC/C(=N/CCl)C1=S>>C=NC1=C(SCl)C(C)NC1  126 ± 3  10 ± 3
CCC/C=N/C(F)=C1/CN1C>>C=C1C(F)=NC(CCC)N1C  149 ± 3  -201 ± 3
CSC1C=NN=C1N>>CSC1C=C(N)N=N1  151 ± 2  39 ± 2
CC(N)(N)SP1OS1>>CC1(N)[NH2+]SP([O-])S1  160 ± 9  -67 ± 3
C=NC1N=CC=C1N>>C=NC1(N)C=CN=C1  164 ± 3  62 ± 2
CC1=C(N)C(C)N=C1>>Cc1cn(C)cc1N  250 ± 2  -1 ± 2
C=C=NC(O)=C=CC>>C#C/C(O)=N\C(=C)C  266 ± 2  -72 ± 2
COCC1=CN=CNO1>>C=C1C=NC(OC)NO1  270 ± 3  -20 ± 3
C=C/C(Cl)=C(/N)NC>>CC/C=C(/Cl)C(=N)N  277 ± 9  -50 ± 2
C=C1CC(Br)=C(C)/C1=N/OC>>CCC1=C(N=O)C(C)=C(Br)C1  282 ± 3  27 ± 9